Lowest calculated barriers found (gas phase, electronic energies; reactants and products apart; closed-shell steps only; from a machine-learned potential)

reaction, barrier, reaction energy (kJ/mol)
C=C1NOCO1.CC(O)OO -> CC1=NOCO1.CC=O.OO | 100 ± 3 | -13 ± 3
C#[N+][O-].CS(=O)(=O)OCF -> CS1(=O)(OCF)OC=NO1 | 163 ± 3 | 26 ± 3
CN/C(=C(/O)S)C(C)(O)CCl -> CN/C(=C(/[OH2+])[S-])C(C)(O)CCl | 168 ± 3 | 134 ± 3
CN/C(=C(/O)S)C(C)(O)CCl -> CNC(=C=O)C(C)(O)CCl.S | 215 ± 3 | 81 ± 3
CN/C(=C(/O)S)C(C)(O)CCl -> CCl.CN/C(C(=O)S)=C(\C)O | 238 ± 3 | -16 ± 3
CN/C(=C(/O)S)C(C)(O)CCl -> CNC(=C(/O)S)/C(C)=C/Cl.O | 328 ± 3 | 60 ± 3
CN/C(=C(/O)S)C(C)(O)CCl -> CCl.CN/C(C(C)=O)=C(/O)S | 387 ± 3 | 6 ± 3
C/C(CN)=N\C(C)CBr -> Br.C=C(C)/N=C(\C)CN | 244 ± 3 | 75 ± 3
C/C(CN)=N\C(C)CBr -> C/C=C/Br.CC(=N)CN | 263 ± 3 | 92 ± 3
C/C(CN)=N\C(C)CBr -> C[C@@H](CBr)N[C@]1(C)CN1 | 270 ± 3 | 69 ± 3
C/C(CN)=N\C(C)CBr -> C.C=C(CN)/N=C/CBr | 333 ± 3 | 100 ± 3
C/C(CN)=N\C(C)CBr -> C=C(CN)/N=C\C.CBr | 353 ± 3 | 117 ± 3
C/C(CN)=N\C(C)CBr -> C=C(C)/N=C(\C)CBr.N | 355 ± 3 | 55 ± 3
C/C(CN)=N\C(C)CBr -> C.C=C(CN)/N=C\CBr | 361 ± 3 | 109 ± 3
C#CCc1ccnc(O)c1 -> C#CCc1cc[nH]c(=O)c1 | 158 ± 3 | -1 ± 3
C#CCc1ccnc(O)c1 -> C#CCC1=CC=NC(=O)C1 | 310 ± 3 | 93 ± 3
C#CCc1ccnc(O)c1 -> C#C/C=C1/C=CN=C(O)C1 | 414 ± 3 | 75 ± 3
C#CCc1ccnc(O)c1 -> OC1=N[C@H]2[C@@H]3[C@H]2[C@@]24C[C@@]32[C@@H]14 | 482 ± 3 | 241 ± 3
Oc1cc(-c2ccc(C(F)(F)F)cc2)ccn1 -> O=C1CC(c2ccc(C(F)(F)F)cc2)=CC=N1 | 313 ± 5 | 100 ± 5
O=C(O)CNCc1ccccc1 -> C=NCc1ccccc1.O.[C-]#[O+] | 302 ± 4 | 142 ± 4
O=C(O)CNCc1ccccc1 -> CNCc1ccccc1.O=C=O | 330 ± 4 | -18 ± 4
CC1=CCC(O)C=N1 -> CC1=NCC(O)C=C1 | 171 ± 2 | -9 ± 2
CC1=CCC(O)C=N1 -> CC1=NC=C(O)CC1 | 173 ± 2 | -28 ± 2
CC1=CCC(O)C=N1 -> CC1=N[C@@H]2O[C@@H]2CC1 | 218 ± 2 | 27 ± 2
CC1=CCC(O)C=N1 -> CC1=NC=CCC1O | 267 ± 2 | -9 ± 2
CC1=CCC(O)C=N1 -> C=CC(C)/N=C\C=O | 290 ± 2 | 86 ± 2
CC[C@@H](C)C(=S)[C@@H](C)F -> C/C=C(\S)C(C)F.C=C | 213 ± 3 | 119 ± 3
CC[C@@H](C)C(=S)[C@@H](C)F -> CCC(C)/C(S)=C(/C)F | 236 ± 3 | 6 ± 3
CC[C@@H](C)C(=S)[C@@H](C)F -> C=C[C@@H](C)[C@H](S)[C@@H](C)F | 250 ± 3 | 22 ± 3
CC[C@@H](C)C(=S)[C@@H](C)F -> C=CC(=S)C(C)CC.F | 264 ± 3 | 54 ± 3
CC[C@@H](C)C(=S)[C@@H](C)F -> C/C=C\C.CC(F)C=S | 279 ± 3 | 122 ± 3
CC[C@@H](C)C(=S)[C@@H](C)F -> C=CCC.CC(F)C=S | 280 ± 9 | 128 ± 3
C=C[C@@H](O)[C@@](N)(S)CC -> C=C[C@@H](O)[C@@]([NH3+])([S-])CC | 117 ± 3 | 66 ± 3
OB(O)/C=C\S -> OB(O)CC=S | 205 ± 2 | -4 ± 2
OB(O)/C=C\S -> C=CS.O=BO | 288 ± 2 | 124 ± 2
CC/C=C(\NO)C(C)(C)CC -> CCCC1(C(C)(C)CC)NO1 | 279 ± 3 | 1 ± 3